Loss of formic acid: 4 computed examples (gas phase, electronic energies; products apart; closed-shell steps only; from a machine-learned potential)

barrier, reaction energy in kJ/mol
C#CC(OCO)/C(F)=N/S → C=C=C/C(F)=N/S.O=CO: 172 ± 3, -83 ± 3
CC(F)(/C=C(\F)CN)OC=O → C=C(F)/C=C(\F)CN.O=CO: 197 ± 3, 71 ± 3
CC(C)(F)OC=O → C=C(C)F.O=CO: 211 ± 2, 86 ± 2
O=C(O)C=C=CC1CC1 → C#CC=C1CC1.O=CO: 376 ± 2, 167 ± 2